Isomers, calculated energies in eV (gas phase, electronic energies; best shapes found; from a machine-learned potential, ±0.02 eV)

O/C=C1/N=C(O)S1  0.00
O=C(S)N=C=CO  0.34
OC=C=NC(O)=S  0.49
OC#C/N=C(/O)S  0.98

O=C1CNC(Cl)=C1O  0.00
O=C1C(O)=CNC1Cl  0.09
O=C1CNC(Cl)C1=O  0.23
O=CC(=O)C/N=C/Cl  0.88
C=NC(Cl)C(=O)C=O  0.99
O=C1[C@H](Cl)N2C[C@]12O  1.65
O=C1CN2[C@H](Cl)[C@]12O  1.67
O=C1C(Cl)=[NH+]CC1[O-]  2.58